Computed reactions and barriers (gas phase, no zero-point energy; reactants and products apart; closed-shell steps only)

reactant: C[C:1]1([OH:2])CNC(N)=C(Cl)[S:3]1
product: C[C:1](CN/C(N)=C(/Cl)[SH:3])=[O:2]
bonds: broken C1-S3, O2-H4; formed S3-H4
barrier: 45.2 ± 0.7 kcal/mol
reaction energy: 8.1 ± 0.7 kcal/mol

reactant: C[C:1]1([OH:2])CN[C:3](N)=C(Cl)[S:4]1
product: C[C:1](CN[CH:3](N)C(Cl)=[S:4])=[O:2]
bonds: broken C1-S4, O2-H5; formed C3-H5
barrier: 47.5 ± 0.7 kcal/mol
reaction energy: 12.7 ± 0.7 kcal/mol

reactant: C[C:1]1(O)[CH2:2][NH:3]C(N)=C(Cl)[S:4]1
product: C[C:1](O)=[CH2:2].NC(C(Cl)=[S:4])=[NH:3]
bonds: broken C1-S4, C2-N3
barrier: 52.3 ± 0.7 kcal/mol
reaction energy: 25.0 ± 0.7 kcal/mol

reactant: N[C:3]1=C(Cl)[S:4][C:2](O)([CH3:1])CN1
product: N[CH:3](NC[C:2](O)=[CH2:1])C(Cl)=[S:4]
bonds: broken C1-H5, C2-S4; formed C3-H5
barrier: 65.5 ± 0.7 kcal/mol
reaction energy: 24.2 ± 0.7 kcal/mol

reactant: CC1(O)C[NH:1]C(N)=[C:2](Cl)S1
product: C[C@@]1(O)C[N:1]=C(N)[C@H:2](Cl)S1
bonds: broken N1-H3; formed C2-H3
barrier: 73.0 ± 0.7 kcal/mol
reaction energy: -3.6 ± 0.7 kcal/mol


reactant: C[C@@H](C[NH2:1])[C@H](N)[CH:2]=[O:3]
product: C[C@H]1C[NH:1][C@H:2]([OH:3])[C@H]1N
bonds: broken N1-H4; formed N1-C2, O3-H4
barrier: 32.4 ± 0.6 kcal/mol
reaction energy: -4.5 ± 0.6 kcal/mol

reactant: NC[C@H:2]([CH3:1])[C@H:3](N)C=[O:4]
product: N/[CH:3]=C/[OH:4].NC[CH:2]=[CH2:1]
bonds: broken C1-H5, C2-C3; formed O4-H5
barrier: 61.0 ± 0.6 kcal/mol
reaction energy: 38.0 ± 0.6 kcal/mol

reactant: C[C@@H:1](CN)[C@@H:2](C=O)[NH2:3]
product: C/[C:1](CN)=[CH:2]\C=O.[NH3:3]
bonds: broken C1-H4, C2-N3; formed N3-H4
barrier: 71.1 ± 0.6 kcal/mol
reaction energy: 13.4 ± 0.6 kcal/mol

reactant: C[C@H:1]([C@H](N)C=O)[CH2:2][NH2:3]
product: C[C:1](C(N)C=O)=[CH2:2].[NH3:3]
bonds: broken C1-H4, C2-N3; formed N3-H4
barrier: 71.9 ± 0.6 kcal/mol
reaction energy: 15.1 ± 0.6 kcal/mol

reactant: C[C@@H](CN)[C@H:1](N)C=[O:2]
product: CC(CN)/[C:1](N)=C\[OH:2]
bonds: broken C1-H3; formed O2-H3
barrier: 76.1 ± 0.6 kcal/mol
reaction energy: 9.5 ± 0.6 kcal/mol


reactant: CN(N)C(=[CH2:1])[CH:2](C)[CH2:3][OH:4]
product: CN(N)/C([CH3:1])=[CH:2]/C.[CH2:3]=[O:4]
bonds: broken C2-C3, O4-H5; formed C1-H5
barrier: 35.0 ± 0.6 kcal/mol
reaction energy: 19.5 ± 0.6 kcal/mol

reactant: C=C(C(C)CO)[N:1]([CH3:2])[NH2:3]
product: C=C(C(C)CO)[N:1]=[CH2:2].[NH3:3]
bonds: broken N1-N3, C2-H4; formed N3-H4
barrier: 71.0 ± 0.6 kcal/mol
reaction energy: -10.6 ± 0.6 kcal/mol

reactant: C=C(N(C)N)[CH:1](C)[CH2:2][OH:3]
product: C=C(N(C)N)[CH2:1]C.[CH2:2]=[O:3]
bonds: broken C1-C2, O3-H4; formed C1-H4
barrier: 82.8 ± 0.6 kcal/mol
reaction energy: 18.8 ± 0.6 kcal/mol

reactant: CC(C[OH:3])[C:2](N(C)N)=[CH2:1]
product: C[C@H]1C[O:3][CH2:1][C@H:2]1N(C)N
bonds: broken O3-H4; formed C1-O3, C2-H4
barrier: 84.2 ± 0.6 kcal/mol
reaction energy: -4.0 ± 0.6 kcal/mol


reactant: C=C[C:1](C(C)(F)C[SH:3])=[CH2:2]
product: C=C[C@@:1]1([CH3:2])[C@](C)(F)C[S:3]1
bonds: broken S3-H4; formed C1-S3, C2-H4
barrier: 42.2 ± 2.1 kcal/mol
reaction energy: -5.8 ± 0.6 kcal/mol

reactant: C=C(C(C)(F)C[SH:3])[CH:2]=[CH2:1]
product: C=C1[C@](C)(F)C[S:3][C@H:2]1[CH3:1]
bonds: broken S3-H4; formed C1-H4, C2-S3
barrier: 45.6 ± 2.1 kcal/mol
reaction energy: -18.4 ± 0.7 kcal/mol

reactant: C=C[C:1](C(C)(F)C[SH:3])=[CH2:2]
product: C=C[C@@H:1]1[C@](C)(F)C[S:3][CH2:2]1
bonds: broken S3-H4; formed C1-H4, C2-S3
barrier: 57.1 ± 0.7 kcal/mol
reaction energy: -18.2 ± 0.6 kcal/mol

reactant: C=C(C(C)(F)C[SH:3])[CH:2]=[CH2:1]
product: C=C1C(C)(F)C[S:3][CH2:1][CH2:2]1
bonds: broken S3-H4; formed C1-S3, C2-H4
barrier: 63.3 ± 0.6 kcal/mol
reaction energy: -20.7 ± 0.6 kcal/mol


reactant: C[C:1]1([O:2][NH2:3])C=[CH:4]CN1
product: C[C:1]1=C[CH2:4]CN1.[O:2]=[NH:3]
bonds: broken C1-O2, N3-H5; formed C4-H5
barrier: 41.8 ± 0.6 kcal/mol
reaction energy: 27.5 ± 2.1 kcal/mol

reactant: C[C:1]1([O:2]N)C=CC[NH:3]1
product: C[C:1]1=[N:3]CC=C1.N[OH:2]
bonds: broken C1-O2, N3-H4; formed O2-H4
barrier: 42.7 ± 0.6 kcal/mol
reaction energy: 6.6 ± 0.6 kcal/mol

reactant: CC1(ON)C=C[CH2:1][NH:2]1
product: CC1(ON)C=C[CH-:1][NH2+:2]1
bonds: broken C1-H3; formed N2-H3
barrier: 72.4 ± 0.6 kcal/mol
reaction energy: 43.6 ± 0.6 kcal/mol

reactant: C[C:1]1(ON)[CH:2]=CC[NH:3]1
product: C/[C:1](ON)=[N:3]/CC=[CH2:2]
bonds: broken C1-C2, N3-H4; formed C2-H4
barrier: 83.0 ± 0.6 kcal/mol
reaction energy: 9.8 ± 0.6 kcal/mol


reactant: O=C1CC[C:2]([CH3:1])([NH:3][F:4])C1
product: O=C1CC[C:2]([NH:3][CH3:1])([F:4])C1
bonds: broken C1-C2, N3-F4; formed C1-N3, C2-F4
barrier: 56.4 ± 0.6 kcal/mol
reaction energy: -44.8 ± 0.6 kcal/mol

reactant: C[C:1]1([NH:2][F:3])CC(=O)C[CH2:4]1
product: C[C:1]1=[N:2][CH2:4]CC(=O)C1.[FH:3]
bonds: broken C1-C4, N2-F3, N2-H5; formed N2-C4, F3-H5
barrier: 57.3 ± 2.1 kcal/mol
reaction energy: -35.6 ± 0.6 kcal/mol

reactant: CC1(NF)CC(=[O:2])[CH2:1]C1
product: CC1(NF)CC([OH:2])=[CH:1]C1
bonds: broken C1-H3; formed O2-H3
barrier: 74.7 ± 0.7 kcal/mol
reaction energy: 10.7 ± 0.6 kcal/mol

reactant: CC1(NF)CCC(=[O:1])[CH2:2]1
product: CC1(NF)CCC([OH:1])=[CH:2]1
bonds: broken C2-H3; formed O1-H3
barrier: 75.1 ± 0.7 kcal/mol
reaction energy: 8.7 ± 0.6 kcal/mol

reactant: C[C:1]1([NH:2]F)CCC(=O)[CH2:3]1
product: C/[C:1](CCC(=O)[CH3:3])=[N:2]/F
bonds: broken C1-C3, N2-H4; formed C3-H4
barrier: 92.3 ± 0.6 kcal/mol
reaction energy: -0.5 ± 0.6 kcal/mol


reactant: C[C@@H]1C[C@@H:3]([NH2:4])[N:2](O)C=[CH:1]1
product: CC(C[CH:3]=[NH:4])[CH2:1]/C=[N:2]/O
bonds: broken N2-C3, N4-H5; formed C1-H5
barrier: 45.8 ± 0.7 kcal/mol
reaction energy: 6.8 ± 0.6 kcal/mol

reactant: C[C@@H]1C[C@@H](N)[N:2]([OH:3])C=[CH:1]1
product: C[C@@H]1C[C@@H](N)[N:2]=C[C@H:1]1[OH:3]
bonds: broken N2-O3; formed C1-O3
barrier: 51.0 ± 2.1 kcal/mol
reaction energy: -30.0 ± 0.6 kcal/mol


reactant: C[CH2:4][CH2:3][O:2]C(C=N)=[CH2:1]
product: C[CH:4]=[CH2:3].N=CC([CH3:1])=[O:2]
bonds: broken O2-C3, C4-H5; formed C1-H5
barrier: 49.5 ± 0.6 kcal/mol
reaction energy: 8.1 ± 0.6 kcal/mol

reactant: CCCO[C:2](C=[NH:3])=[CH2:1]
product: CCCO[C:2]1([CH3:1])C=[N:3]1
bonds: broken N3-H4; formed C1-H4, C2-N3
barrier: 68.0 ± 2.1 kcal/mol
reaction energy: 24.8 ± 0.6 kcal/mol

reactant: N=C[C:2](OCC[CH3:3])=[CH2:1]
product: N=C[C:2]1([CH3:1])OCC[CH2:3]1
bonds: broken C3-H4; formed C1-H4, C2-C3
barrier: 70.6 ± 2.1 kcal/mol
reaction energy: -13.5 ± 0.6 kcal/mol


reactant: C[C@@](S)(C=O)[C@]1(S[SH:1])C[N:2]=N1
product: C[C@@](S)(C=O)[C@]1(S[S-:1])C[NH+:2]=N1
bonds: broken S1-H3; formed N2-H3
barrier: 23.3 ± 0.9 kcal/mol
reaction energy: 15.3 ± 0.8 kcal/mol

reactant: C[C@@](S)(C=O)[C@:1]1(SS)[CH2:2][N:3]=[N:4]1
product: CC(S)(C=O)[C:1](SS)=[CH2:2].[N:3]#[N:4]
bonds: broken C1-N4, C2-N3
barrier: 32.7 ± 2.1 kcal/mol
reaction energy: -55.7 ± 0.8 kcal/mol

reactant: C[C@@](C=O)([C@]1(SS)C[N:2]=N1)[SH:1]
product: C[C@@](C=O)([C@]1(SS)C[NH+:2]=N1)[S-:1]
bonds: broken S1-H3; formed N2-H3
barrier: 36.2 ± 0.8 kcal/mol
reaction energy: 27.2 ± 0.8 kcal/mol

reactant: C[C@@](S)(C=O)[C@@:1]1(SS)N=N[CH2:2]1
product: CC(S)(C=O)/[C:1](=N/N=[CH2:2])SS
bonds: broken C1-C2
barrier: 39.4 ± 0.8 kcal/mol
reaction energy: -9.4 ± 0.8 kcal/mol

reactant: O=C[C@:2](S)([CH3:1])[C@:3]1(SS)C[N:4]=N1
product: O=C[C:2](S)=[CH2:1].SS[C:3]1=N[NH:4]C1
bonds: broken C1-H5, C2-C3; formed N4-H5
barrier: 49.5 ± 0.8 kcal/mol
reaction energy: 21.6 ± 0.8 kcal/mol

reactant: C[C@](S)([C@]1(SS)[CH2:3]N=[N:4]1)[CH:1]=[O:2]
product: C[C@]1(S)[C@]2(SS)[CH:3]=N[N:4]2[C@@H:1]1[OH:2]
bonds: broken C3-H5; formed C1-N4, O2-H5
barrier: 53.2 ± 0.8 kcal/mol
reaction energy: 13.8 ± 0.8 kcal/mol


reactant: CC(NN)[SiH3:3].CSS[CH:1]1C[O:2]1
product: CSS[CH2:1]C[O:2][SiH2:3]C(C)NN
bonds: broken C1-O2, Si3-H4; formed C1-H4, O2-Si3
barrier: 44.2 ± 0.8 kcal/mol
reaction energy: -65.2 ± 0.8 kcal/mol


reactant: C[C:2]1([CH3:1])C2CC[N:3]1CS2
product: C[C:2](C1CC[NH:3]CS1)=[CH2:1]
bonds: broken C1-H4, C2-N3; formed N3-H4
barrier: 76.8 ± 0.6 kcal/mol
reaction energy: 7.3 ± 0.6 kcal/mol

reactant: CC1(C)N2C[CH2:2][CH:1]1[S:3]C2
product: CC1(C)N2C[CH:2]([CH2:1]1)[S:3]C2
bonds: broken C1-S3, C2-H4; formed C1-H4, C2-S3
barrier: 85.8 ± 0.6 kcal/mol
reaction energy: -1.0 ± 0.6 kcal/mol


reactant: C[SiH](F)[C:4]#C[O:3][CH2:2][CH3:1]
product: C[SiH](F)[CH:4]=C=[O:3].[CH2:1]=[CH2:2]
bonds: broken C1-H5, C2-O3; formed C4-H5
barrier: 32.1 ± 0.6 kcal/mol
reaction energy: -11.3 ± 0.6 kcal/mol

reactant: C[SiH](F)[C:3]#C[O:2][CH2:1]C
product: C[SiH](F)[C:3](=C=[O:2])[CH2:1]C
bonds: broken C1-O2; formed C1-C3
barrier: 56.7 ± 2.1 kcal/mol
reaction energy: -35.5 ± 0.6 kcal/mol

reactant: C[SiH](F)C#C[O:3][CH2:2][CH3:1]
product: C[SiH](F)C#C[OH:3].[CH2:1]=[CH2:2]
bonds: broken C1-H4, C2-O3; formed O3-H4
barrier: 59.8 ± 0.6 kcal/mol
reaction energy: 19.9 ± 0.6 kcal/mol

reactant: C[SiH](F)[C:3]#[C:2]OC[CH3:1]
product: C[SiH](F)/[CH:3]=[C:2]1/OC[CH2:1]1
bonds: broken C1-H4; formed C1-C2, C3-H4
barrier: 82.7 ± 2.1 kcal/mol
reaction energy: -14.8 ± 0.6 kcal/mol